Calculated relative energies of isomers, eV (gas phase, electronic energies; best shapes found; ±0.03 eV)

| isomer | energy |
|---|---|
| CC[C@H]1N[C@H](F)[C@@](C)(O)O1 | 0.00 |
| C/C=C/N[C@H](O)[C@](C)(O)F | 0.32 |
| CC/C=N/C(F)C(C)(O)O | 0.34 |
| C/C=C/NC(F)C(C)(O)O | 0.35 |

---

| isomer | energy |
|---|---|
| C/C=C/CC(C)(C)Cl | 0.00 |
| CC/C=C/C(C)(C)Cl | 0.07 |
| C=CCCC(C)(C)Cl | 0.12 |
| CC(C)(Cl)CC1CC1 | 0.35 |
| CC(C)C(Cl)C1CC1 | 0.43 |

---

| isomer | energy |
|---|---|
| C#C/C=C(C)/C=P/C | 0.00 |
| C#C/C=C(C)\C=P\C | 0.00 |
| C#CCCC#CPC | 0.79 |
| C#CC1C/C1=C\PC | 1.21 |

---

| isomer | energy |
|---|---|
| CS/N=C1\C=C(C)CC1(C)C | 0.00 |
| CSN1[C@H]2C(C)=CC(C)(C)[C@H]21 | 1.24 |
| CSN=C=C/C(C)=C\C(C)C | 1.45 |

---

| isomer | energy |
|---|---|
| C#CC(=O)NS | 0.00 |
| O=C=C=CNS | 0.08 |
| C#C/C(O)=N\S | 0.32 |
| C=C1O/C1=N\S | 1.13 |

---

| isomer | energy |
|---|---|
| C/C(F)=C1\CCCCN1 | 0.00 |
| C=CCCC(=N)C(C)F | 0.55 |
| C=N/C(CCC)=C(/C)F | 0.85 |

---

| isomer | energy |
|---|---|
| CCC(=O)CC(N)=O | 0.00 |
| CCC(=O)/C=C(\N)O | 0.44 |
| CCC(=O)CC(=N)O | 0.58 |

---

| isomer | energy |
|---|---|
| CC([SiH3])/C=C\C1=CC(=O)NC1 | 0.00 |
| CC([SiH3])/C=C1/C(=O)C=C1CN | 1.61 |
| CC([SiH3])C#C/C(=C\C=O)CN | 1.96 |
| CC([SiH3])C=C=C(C=C=O)CN | 2.11 |
| C[C@]1([SiH3])C=C2[C@H](C1=O)[C@H]2CN | 2.70 |

---

| isomer | energy |
|---|---|
| COC[C@H]1C(C)=CO[C@H]1O | 0.00 |
| COC[C@H](C=O)[C@H](C)C=O | 0.01 |
| COCC1=CO[C@@H](O)[C@H]1C | 0.02 |
| COCC(C=O)/C(C)=C\O | 0.21 |
| COC/C(=C\O)C(C)C=O | 0.21 |

---

| isomer | energy |
|---|---|
| CC12CCCN(CO1)C2 | 0.00 |
| CC1=CN(CO)CCC1 | 0.17 |
| CC1=CCCN(CO)C1 | 0.33 |
| C=C1CCCN(CO)C1 | 0.43 |
| C=CCC1(C)CNCO1 | 0.57 |
| CCCN1C=C(C)OC1 | 0.78 |
| CC12[CH-][NH+](CCC1)CO2 | 2.59 |
| [CH2-][N+]12CCCC1(C)OC2 | 3.22 |